Lowest calculated barriers found (gas phase, no zero-point energy; products apart; closed-shell steps only; ±0.03 eV)

Start: C[C@@H](CCS)[C@](C)(CN)CF

| product | barrier (eV) | reaction energy (eV) |
|---|---|---|
| C=C[C@H](C)[C@](C)(CN)CF.S | 3.15 | 0.88 |
| C=N.C[C@@H](CF)[C@@H](C)CCS | 4.52 | 0.90 |


Start: CSS[C@@H]1NO[Si@@]1(C)O

| product | barrier (eV) | reaction energy (eV) |
|---|---|---|
| CSS/C=[NH+]/[Si](C)([O-])O | 0.90 | -1.97 |
| CSS/C=[NH+]\[Si](C)([O-])O | 1.02 | -2.06 |
| CS[Si](C)(O)ONC=S | 1.38 | -1.13 |
| CSSCNO[Si](C)=O | 2.69 | 0.76 |
| CSSC(=N)[Si](C)(O)O | 3.52 | -2.49 |


Start: C=CN(O)C(C)=O

| product | barrier (eV) | reaction energy (eV) |
|---|---|---|
| C=C([O-])/[N+](O)=C\C | 2.23 | 1.26 |
| CC1(O)N=CCO1 | 2.68 | -1.30 |
| C/C=N\O.C=C=O | 3.15 | 1.15 |
| C=C=NC(C)=O.O | 3.48 | -0.34 |